Lowest calculated barriers found (electronic energies, gas phase; reactants and products apart; ±0.5 kcal/mol)

**C=C(F)C(C)Cl.CC1=COC1C**

| product | barrier (kcal/mol) | reaction energy (kcal/mol) |
|---|---|---|
| C=C1[C@@H](C)O[C@@H]1[C@@](C)(F)[C@@H](C)Cl | 36.9 | -30.7 |

**CC/C(O)=N/CS**

| product | barrier (kcal/mol) | reaction energy (kcal/mol) |
|---|---|---|
| C=NC(=O)CC.S | 28.4 | 15.6 |
| CC/C(O)=[NH+]/C[S-] | 34.8 | 24.8 |
| C/C=C(\O)NCS | 72.7 | 12.1 |